Computed reactions, easiest found (electronic energies, gas phase; ±0.8 kcal/mol)

Reactant: COCC1C=[O+]C(P(C)C)=C1
Product: COCC1=C[O+]=C(P(C)C)C1
Reaction energy: -10.8 kcal/mol
Barrier: 24.8 kcal/mol

Reactant: COCC1C=[O+]C(P(C)C)=C1
Product: C=[O+]CC1C=C(P(C)C)OC1
Reaction energy: 15.1 kcal/mol
Barrier: 45.5 kcal/mol

Reactant: COCC1C=[O+]C(P(C)C)=C1
Product: COCC(C=O)C1=C[P+]1(C)C
Reaction energy: -2.1 kcal/mol
Barrier: 48.4 kcal/mol